[1,3] hydrogen shift, calculated barrier and reaction energy (gas phase, no zero-point energy; closed-shell steps only)

barrier, reaction energy in kcal/mol
NN(S)CNO/C=N/O → [NH3+]N([S-])CNO/C=N/O: 29.9 ± 0.6, 16.0 ± 0.6
OCSC/N=N/O → O=NNCSCO: 34.8 ± 0.5, 0.7 ± 0.5
C=C1NC(Cl)=NS1 → Cc1nc(Cl)ns1: 58.2 ± 0.5, -21.4 ± 0.5
C=C(C)C/C(=N/SC)OC → C=C(C)/C=C(\NSC)OC: 61.6 ± 0.7, 8.6 ± 0.7
N#CC/C=C(/N)F → N#CCCC(=N)F: 62.2 ± 0.5, -10.1 ± 0.5
CCCOC#C/N=C(\C)CCl → CCCOC#CN/C(C)=C/Cl: 64.2 ± 0.8, 6.7 ± 0.8
CC1(CF)OC(=O)C/C1=C\O → C[C@]1(CF)OC(=O)C[C@H]1C=O: 66.1 ± 0.8, -5.0 ± 0.8
CC1=NOCN=C1 → C=C1C=NCON1: 68.7 ± 0.5, 9.9 ± 0.5
C/C=N\C/N=C/C → C=CNC/N=C\C: 68.7 ± 0.5, 3.7 ± 0.5
OCSC/N=N/O → OCS/C=N\NO: 72.0 ± 0.5, 13.4 ± 0.5
CC[C@](C)(N)[C@H](C)C(C)=O → CCC(C)(N)/C(C)=C(/C)O: 72.2 ± 0.7, 15.6 ± 0.7
C=CC(=O)[SiH](Cl)OC → C=C=C(O)[SiH](Cl)OC: 72.3 ± 0.6, 18.6 ± 0.6
FC(=S)OC#C/N=C1\CN1 → FC(=S)OC#CNC1=NC1: 74.1 ± 0.7, 0.1 ± 0.7
CCCOC/N=N\C → CCCO/C=N/NC: 83.4 ± 2.1, -14.6 ± 0.6